Calculated reactions, lowest barriers found (gas phase, electronic energies; relative to the pair in contact; products in contact; machine-learned potential, ±0.7 kcal/mol)

reactant: CC(=O)/C=C/N(C)C.C[O-]
product: CO.[CH2-]N(C)/C=C/C(C)=O
barrier: 5.9 kcal/mol
reaction energy: -1.1 kcal/mol